Computed reactions and their energies (gas phase, electronic energies; reactants and products apart; closed-shell steps only; machine-learned potential, ±0.6 kcal/mol)

Reactions of CCCOC(=N)CSC

| product | reaction energy (kcal/mol) |
|---|---|
| C=CC.CSCC(N)=O | +3 |
| C=C(N)OCCC.C=S | +38 |
| CCCNC(=O)CSC | -14 |
| CCCO.CSCC#N | +15 |
| CCCO.CSC=C=N | +40 |
| CCCOC#N.CSC | +28 |

Reactions of O=CCC1=CCC1

| product | reaction energy (kcal/mol) |
|---|---|
| C=CC(=C)CC=O | -10 |
| O=C[C@@H]1[C@@H]2CC[C@H]12 | +6 |
| O[C@H]1C[C@]12C=CC2 | +21 |
| O/C=C/C1=CCC1 | +3 |
| O[C@H]1CC2=CC[C@H]21 | +38 |
| C1=C2CCOC2C1 | +15 |

Reactions of CC(=N)C(Cl)OO

| product | reaction energy (kcal/mol) |
|---|---|
| CC(=N)C(O)OCl | -23 |
| C[C@]1(N)OO[C@@H]1Cl | +2 |
| C=C(N)C(Cl)OO | +3 |
| C.N#CC(Cl)OO | +15 |

Reactions of CP1(=O)NC=CO1.OB1C=CCO1

| product | reaction energy (kcal/mol) |
|---|---|
| CP1(=O)NCC(C2C=COB2O)O1 | -21 |
| CP1(=O)NCC(OB2C=CCO2)O1 | -17 |

Reactions of COCC1(Cl)CNC1

| product | reaction energy (kcal/mol) |
|---|---|
| COC=C1CNC1.Cl | +21 |
| C=C(Cl)COC.C=N | +17 |
| C.C=O.ClC1=CNC1 | +36 |

Reactions of N#CC(O)S

| product | reaction energy (kcal/mol) |
|---|---|
| N#CC=S.O | +12 |
| N#CC=O.S | +14 |
| O=CS.[C-]#[NH+] | +22 |
| OC=S.[C-]#[NH+] | +23 |
| N=C1SC1O | +13 |

Reactions of COCCC(=N)OCCl

| product | reaction energy (kcal/mol) |
|---|---|
| COCCC#N.OCCl | +8 |
| C=CC(=N)OCCl.CO | +17 |
| COCCC(=O)NCCl | -21 |
| NC1(OCCl)CCOC1 | -5 |

Reactions of C/C=C(\Cl)C1COP1

| product | reaction energy (kcal/mol) |
|---|---|
| C=C/C(Cl)=C/C.O=P | +15 |
| CC[C@]1(Cl)[C@H]2COP21 | -4 |
| C=C/C(Cl)=C/COP | +8 |

Reactions of CC[C@]1(C)O[C@H]1SBr

| product | reaction energy (kcal/mol) |
|---|---|
| CCC(C)=O.[CH]SBr | +26 |
| CCC(C)(C=O)SBr | -18 |
| CC[C@]1(C)OS[C@H]1Br | +6 |
| CCC(C)C(=O)SBr | -28 |
| C=C(CC)C(O)SBr | -8 |
| C/C=C(\C)C(O)SBr | -11 |
| C/C=C(/C)C(O)SBr | -11 |

Reactions of CCC(CC)(CN)CCBr

| product | reaction energy (kcal/mol) |
|---|---|
| Br.C=CC(CC)(CC)CN | +19 |
| Br.CCC1(CN)CCCC1 | +4 |
| C=N.CCC(CC)CCBr | +21 |

Reactions of N=C(CCCl)OCCCl

| product | reaction energy (kcal/mol) |
|---|---|
| C=CCl.NC(=O)CCCl | +4 |
| C=CC(=N)OCCCl.Cl | +18 |
| N#CCCCl.OCCCl | +12 |
| C=COC(=N)CCCl.Cl | +19 |
| N/C(=C/CCl)OCCCl | +13 |
| CC(Cl)OC(=N)CCCl | -3 |

Reactions of COCCC(=N)OCc1cccs1

| product | reaction energy (kcal/mol) |
|---|---|
| C=C1SC=CC1NC(=O)CCOC | +1 |
| C=O.CCC(=N)OCc1cccs1 | +9 |
| CCOC.N#COCc1cccs1 | +27 |
| C=C=CC(=S)COC(=N)CCOC | +48 |